Computed reactions and their energies (gas phase, electronic energies; reactants and products apart; closed-shell steps only)

reactant: CCOC[CH3:3].N#C[O:1][C:2](=O)S
product: CCOC[CH2:3][C:2](=O)S.N#C[OH:1]
bonds: broken O1-C2, C3-H4; formed O1-H4, C2-C3
reaction energy: -4 ± 1 kcal/mol

---

reactant: ClCO[CH:4]=[CH2:3].O=C(F)/[CH:2]=N\[CH3:1]
product: O=C(F)[C@@H:2](N=[CH2:1])[C@@H:4](OCCl)[CH3:3]
bonds: broken C1-H5; formed C2-C4, H5-C3
reaction energy: -29 ± 1 kcal/mol

reactant: ClCO[CH:4]=[CH2:3].O=C(F)/[CH:2]=N\[CH3:1]
product: O=C(F)[CH:2](N=[CH2:1])[CH2:3][CH2:4]OCCl
bonds: broken C1-H5; formed C2-C3, H5-C4
reaction energy: -28 ± 1 kcal/mol

---

reactant: Cl/C(=N/[S:2][CH3:1])[CH3:3]
product: ClC(N=[S:2])=[CH2:3].[CH4:1]
bonds: broken C1-S2, C3-H4; formed C1-H4
reaction energy: +40 ± 2 kcal/mol

---

reactant: COC[C:1]1(SF)[O:2]N(C)[CH2:3][S:4]1
product: COC[C:1](SF)=[S:4].C[N+]([O-:2])=[CH2:3]
bonds: broken C1-O2, C3-S4
reaction energy: +23 ± 1 kcal/mol

reactant: COC[C:1]1([S:2][F:3])ON(C)C[S:4]1
product: COC[C:1]1([F:3])ON(C)C[S:4][S:2]1
bonds: broken C1-S4, S2-F3; formed C1-F3, S2-S4
reaction energy: -18 ± 1 kcal/mol

reactant: COC[C:1]1([S:2]F)SC[N:4](C)[O:3]1
product: COC[C:1](SC[N:4](C)[S:2]F)=[O:3]
bonds: broken C1-S2, O3-N4; formed S2-N4
reaction energy: -42 ± 1 kcal/mol

reactant: COCC1(SF)SC[N:2]([CH3:3])[O:1]1
product: COCC(SF)(SC[N:2]=[CH2:3])[OH:1]
bonds: broken O1-N2, C3-H4; formed O1-H4
reaction energy: -24 ± 1 kcal/mol